Partners for C=C(C)C#N: lowest computed barriers found (electronic energies, gas phase; relative to separate molecules)

| partner | products | barrier (kcal/mol) | reaction energy (kcal/mol) |
|---|---|---|---|
| nitrone | CN1CCC(C)(C#N)O1 | 11.8 ± 0.6 | -29.8 ± 0.6 |
| diazomethane | CC1(C#N)CCN=N1 | 12.0 ± 0.6 | -33.7 ± 0.6 |
| formic acid | C=C(C)C(=N)OC=O | 23.7 ± 0.6 | -1.8 ± 0.6 |
| hydrogen bromide | C=C(C)C(=N)Br | 29.5 ± 0.4 | -6.4 ± 0.5 |
| phenol | C[C@]1(C#N)C[C@@H]2C=C[C@@]1(O)C=C2 | 32.9 ± 0.9 | +4.0 ± 0.8 |
| hydrogen chloride | C=C(C)C(=N)Cl | 35.3 ± 0.4 | -5.2 ± 0.4 |